Computed reactions, easiest found (gas phase, electronic energies; reactants and products apart; closed-shell steps only; from a machine-learned potential)

CC12CN1N(Br)N2
→ CC(=N)C/N=N\Br: ΔE -60.7 ± 0.5 kcal/mol; Ea = 12.0 ± 0.5 kcal/mol
→ Br.CC12CN1N=N2: ΔE -8.9 ± 0.6 kcal/mol; Ea = 14.3 ± 0.6 kcal/mol
→ CC1=[NH+][N-]N1CBr: ΔE -23.6 ± 0.5 kcal/mol; Ea = 30.2 ± 2.1 kcal/mol

---

C=C1CC(=N)S1.NOCCF
→ C=C(S)CC(=N)NOCCF: ΔE -19.9 ± 0.8 kcal/mol; Ea = 35.3 ± 0.8 kcal/mol
→ N=C1CC(CNOCCF)S1: ΔE -20.3 ± 0.8 kcal/mol; Ea = 59.4 ± 0.8 kcal/mol

---

C=C1CPSS1.CCC1C[SiH2]1
→ CC[C@H]1C[Si@@H]1[C@@]1(C)CPSS1: ΔE -31.4 ± 0.8 kcal/mol; Ea = 58.0 ± 0.8 kcal/mol

---

BrC1=C=NN=C1.C=CBOC
→ COBC1CN1/C=C(/Br)C#N: ΔE -91.7 ± 0.8 kcal/mol; Ea = 3.4 ± 0.8 kcal/mol

---

CC12CC(=NC(F)(F)O1)NO2
→ C=C(N=C(F)F)NOC(C)=O: ΔE -28.9 ± 0.8 kcal/mol; Ea = 37.0 ± 0.8 kcal/mol

---

C[C@]12C(F)=C1[C@H]2N
→ CC1=C(F)C=C1N: ΔE -18.2 ± 0.5 kcal/mol; Ea = 43.5 ± 0.5 kcal/mol

---

C=N[C@](C)(O)[C@@](C)(N)/C=C/S
→ C=N.CC(=O)C(C)(N)/C=C/S: ΔE 15.2 ± 0.8 kcal/mol; Ea = 45.4 ± 0.8 kcal/mol
→ C/N=C(/C)O.C=C(N)/C=C/S: ΔE 10.6 ± 0.8 kcal/mol; Ea = 49.5 ± 0.8 kcal/mol
→ C=N[C@](C)(O)[C@@](C)(N)CC=S: ΔE 0.3 ± 0.8 kcal/mol; Ea = 62.5 ± 0.8 kcal/mol
→ C=N[C@]1(C)O[C@H](CS)[C@]1(C)N: ΔE 5.6 ± 0.8 kcal/mol; Ea = 70.7 ± 0.8 kcal/mol
→ C=NC(=C)C(C)(N)/C=C/S.O: ΔE 20.7 ± 0.8 kcal/mol; Ea = 75.3 ± 0.8 kcal/mol
→ C.C=NC(=O)C(C)(N)/C=C/S: ΔE 9.4 ± 0.8 kcal/mol; Ea = 92.8 ± 0.8 kcal/mol
→ C=CS.C=NC(C)(O)C(C)=N: ΔE 16.6 ± 0.8 kcal/mol; Ea = 102.0 ± 0.8 kcal/mol

---

CC#CCN.COC1C=C1C
→ C=C=C(CN)[C@H]1[C@H](C)[C@@H]1OC: ΔE -42.2 ± 0.8 kcal/mol; Ea = 25.0 ± 0.8 kcal/mol

---

C=C/C(CCl)=N/C#N
→ N#CN1CC=C1CCl: ΔE 18.2 ± 0.6 kcal/mol; Ea = 44.9 ± 0.6 kcal/mol
→ C=CC(=C)N=C=NCl: ΔE 37.2 ± 0.6 kcal/mol; Ea = 66.3 ± 2.1 kcal/mol
→ C=C=C(CCl)NC#N: ΔE 17.5 ± 0.6 kcal/mol; Ea = 75.3 ± 0.6 kcal/mol

---

C=C=C/C(C)=C\[SiH](C)C
→ C=C/C=C(/C)C=[Si](C)C: ΔE 3.9 ± 0.6 kcal/mol; Ea = 27.1 ± 0.8 kcal/mol
→ C=C1C=C(C)C1[SiH](C)C: ΔE -4.7 ± 0.7 kcal/mol; Ea = 34.3 ± 0.6 kcal/mol
→ C#C/C=C(/C)C[SiH](C)C: ΔE -1.4 ± 0.6 kcal/mol; Ea = 49.1 ± 0.6 kcal/mol
→ C=C(C)/C=C(C)\C=[SiH]/C: ΔE 14.8 ± 0.6 kcal/mol; Ea = 55.6 ± 0.7 kcal/mol
→ C=C1C=C(C)C[Si]1(C)C: ΔE -37.8 ± 0.7 kcal/mol; Ea = 56.5 ± 0.6 kcal/mol

---

CC(=S)OC(=O)OC#N
→ C=C=S.N#COC(=O)O: ΔE 17.7 ± 0.6 kcal/mol; Ea = 32.1 ± 0.6 kcal/mol
→ C=C(S)OC(=O)OC#N: ΔE 7.1 ± 0.6 kcal/mol; Ea = 62.0 ± 0.6 kcal/mol

---

C=N/C(C)=C/Br.O=c1nc(F)on1Cl
→ CC1=NC[C@]2(N=C(F)ON2Cl)O[C@@H]1Br: ΔE -21.1 ± 1.0 kcal/mol; Ea = 33.5 ± 1.0 kcal/mol
→ C/C(=N/CCl)C(Br)n1oc(F)nc1=O: ΔE -52.3 ± 1.0 kcal/mol; Ea = 35.0 ± 2.2 kcal/mol